Calculated reactions, lowest barriers found (gas phase, no zero-point energy; products apart; closed-shell steps only; from a machine-learned potential)

C=C(C)[C@H]1N[C@@H]1C(=O)O
1. C=C(C)/C=[NH+]/C=C(\[O-])O; energy change 0.10 ± 0.03 eV, barrier 1.54 ± 0.03 eV
2. CC(C)=CC(=N)C(=O)O; energy change -0.63 ± 0.03 eV, barrier 2.63 ± 0.09 eV
3. C=C(C)/C=N/C=C(O)O; energy change 0.35 ± 0.03 eV, barrier 2.73 ± 0.03 eV
4. C=C(C)C1NC1=C=O.O; energy change 2.49 ± 0.03 eV, barrier 3.85 ± 0.03 eV

COC(=O)[C@H]1N[C@@H]1c1ccc(F)cc1
1. COC(=O)/C=C(\N)c1ccc(F)cc1; energy change -1.02 ± 0.04 eV, barrier 3.58 ± 0.04 eV

C#C[C@H]1N[C@@H]1C(=O)O
1. C#C/C=[NH+]/C=C(/[O-])O; energy change 0.22 ± 0.02 eV, barrier 1.62 ± 0.03 eV
2. C#C/C=[NH+]/C=C(\[O-])O; energy change 0.12 ± 0.02 eV, barrier 2.14 ± 0.09 eV
3. C=C=CC(=N)C(=O)O; energy change -0.70 ± 0.02 eV, barrier 4.24 ± 0.09 eV

N[C@H]1N[C@@H]1c1ccc(C(F)(F)F)cc1
1. N=CC(N)c1ccc(C(F)(F)F)cc1; energy change -0.49 ± 0.04 eV, barrier 2.15 ± 0.10 eV